Computed reactions, easiest found (gas phase, electronic energies; reactants and products apart; closed-shell steps only; machine-learned potential)

From C=C1CNCP1.CC(C)/C=C/Br

| product | barrier (eV) | reaction energy (eV) | kind |
|---|---|---|---|
| CC(C)CC(Br)CC1=PCNC1 | 1.11 ± 0.04 | -1.33 ± 0.04 | addition |

From CC(C)OS/C(Br)=C\ON

| product | barrier (eV) | reaction energy (eV) | kind |
|---|---|---|---|
| CC(C)O[S+](N)/C(Br)=C\[O-] | 1.10 ± 0.09 | -1.18 ± 0.03 | [1,4] shift of a group |
| CC(C)=O.NOCC(=S)Br | 1.54 ± 0.03 | -0.32 ± 0.03 | loss of acetone |

From C=C(OC)/C(S)=C\C

| product | barrier (eV) | reaction energy (eV) | kind |
|---|---|---|---|
| C=C/C(S)=C(\C)OC | 1.72 ± 0.02 | 0.02 ± 0.02 | [1,5] hydrogen shift |
| C=C(OC)C(=S)CC | 2.39 ± 0.02 | -0.14 ± 0.02 | [1,3] hydrogen shift |
| C=C=C(S)CC.C=O | 2.72 ± 0.03 | 1.19 ± 0.03 | loss of formaldehyde |
| C=C(C#CC)OC.S | 3.49 ± 0.09 | 1.36 ± 0.02 | loss of hydrogen sulfide |

From C=C1SCNSC1=O

| product | barrier (eV) | reaction energy (eV) | kind |
|---|---|---|---|
| C=NSC(=O)C(C)=S | 1.88 ± 0.03 | 0.49 ± 0.02 |  |
| C=NSC(=O)C(=C)S | 2.03 ± 0.02 | 0.69 ± 0.02 |  |
| C1NSC2=C(CO2)S1 | 2.48 ± 0.02 | 1.50 ± 0.02 | ring closure (ring of 4) |
| C=C(SC=N)C(O)=S | 2.57 ± 0.02 | 0.11 ± 0.02 |  |

From CCC(=C=CN)CN

| product | barrier (eV) | reaction energy (eV) | kind |
|---|---|---|---|
| C=N.CCC#CCN | 2.32 ± 0.02 | 1.07 ± 0.02 |  |
| CC/C(=C/C=N)CN | 2.36 ± 0.02 | -0.70 ± 0.02 | [1,3] hydrogen shift |
| CCC1=CC(N)NC1 | 3.21 ± 0.02 | -1.12 ± 0.02 |  |

From COC1CONCP1O

| product | barrier (eV) | reaction energy (eV) | kind |
|---|---|---|---|
| COC1C[NH+]([O-])CP1O | 2.60 ± 0.09 | 0.66 ± 0.03 | [1,2] shift of a group |
| COC(CO)P(O)C=N | 2.96 ± 0.03 | -1.05 ± 0.03 |  |
| COC1CONC=P1.O | 3.03 ± 0.03 | 1.34 ± 0.03 | loss of water |
| CO[C@H]1CO[C@@H](N)P1O | 3.36 ± 0.03 | -1.51 ± 0.03 |  |
| COC1=PCNOC1.O | 3.39 ± 0.03 | 1.24 ± 0.03 | loss of water |
| COCCONCP=O | 3.45 ± 0.03 | 0.84 ± 0.03 |  |

From C[C@H]1CCS[C@@H]1C

| product | barrier (eV) | reaction energy (eV) | kind |
|---|---|---|---|
| C=CC(C)CCS | 3.07 ± 0.02 | 0.92 ± 0.02 |  |
| C=C[C@H](C)[C@@H](C)S | 3.31 ± 0.09 | 0.87 ± 0.02 |  |

From CC1=NCN(C)OC1

| product | barrier (eV) | reaction energy (eV) | kind |
|---|---|---|---|
| C/N=C/N=C(/C)CO | 2.61 ± 0.09 | -1.20 ± 0.03 |  |
| CNC/N=C(/C)C=O | 2.73 ± 0.09 | -0.91 ± 0.02 |  |
| C=NC/N=C(/C)CO | 2.74 ± 0.02 | -0.59 ± 0.02 |  |
| C=C1CON(C)CN1 | 2.94 ± 0.02 | 0.47 ± 0.02 | [1,3] hydrogen shift |
| CC1=NC[N+](C)([O-])C1 | 3.01 ± 0.02 | 0.53 ± 0.02 | [1,2] shift of a group |
| CNC1N=C(C)CO1 | 3.07 ± 0.02 | -1.57 ± 0.02 |  |